Isomers by computed energy, kcal/mol (gas phase, electronic energies; best shapes found; machine-learned potential, ±0.6 kcal/mol)

| isomer | energy |
|---|---|
| CC(C)=[N+]=C(C)CO | 0.0 |
| CC(C)(C)C#[N+]CO | 11.7 |
| CC(C)(C)[N+]#CCO | 13.7 |
| CC(C)(C)/[NH+]=C1\CO1 | 24.6 |

| isomer | energy |
|---|---|
| CC1=C(C=N)OC=CC1 | 0.0 |
| CC1=CC[C@H]2O[C@@]12C=N | 12.2 |
| C[C@H]1C=C[C@H]2O[C@@]12C=N | 13.4 |
| C[C@]12C[C@H]1[C@@H]1NC=C2O1 | 65.6 |

| isomer | energy |
|---|---|
| C/N=C1/C=CSCC1 | 0.0 |
| C=NC1=CCSCC1 | 6.0 |
| C=CC(/C=C\S)=N\C | 20.5 |
| C=C/C(CC=S)=N\C | 23.8 |
| CNC1=C=CSCC1 | 34.0 |
| CN1C2=CC1SCC2 | 61.0 |

| isomer | energy |
|---|---|
| O=C1CSC[SiH](Br)C1 | 0.0 |
| O=C1CSCC[SiH]1Br | 11.6 |
| O=C1CSC[SiH]1CBr | 41.4 |
| OC1=CSC[SiH]1CBr | 43.8 |
| OC1=[Si](CBr)CSC1 | 71.2 |